Computed reactant, transition state and product (electronic energies, gas phase; ±0.8 kcal/mol)

c1ccc(ON2CCN=N2)cc1 → O=C1C=CC=CC1N1CCN=N1 ([3,3] sigmatropic shift)

21
reactant, positions in Å
C -1.875 0.648 2.414
N -2.312 -0.642 1.815
N -1.319 -1.318 1.508
N -0.129 -0.668 1.889
C -0.434 0.762 1.957
O 0.955 -1.028 1.071
C 0.849 -0.608 -0.257
C 0.005 -1.264 -1.145
C -0.013 -0.860 -2.475
C 0.805 0.177 -2.910
C 1.650 0.819 -2.011
C 1.672 0.428 -0.677
H -1.949 0.541 3.496
H -2.534 1.444 2.083
H 0.224 1.245 2.669
H -0.349 1.231 0.973
H -0.612 -2.076 -0.792
H -0.661 -1.369 -3.176
H 0.793 0.478 -3.948
H 2.291 1.621 -2.346
H 2.326 0.903 0.040

21
transition state, 22 kcal/mol above the reactant
C -1.239 0.658 1.334
N -1.641 -0.747 1.161
N -0.856 -1.513 1.826
N 0.168 -0.882 2.415
C 0.023 0.552 2.166
O 1.458 -1.459 0.786
C 0.989 -0.853 -0.231
C -0.136 -1.377 -0.945
C -0.678 -0.670 -2.010
C -0.138 0.555 -2.381
C 0.985 1.081 -1.712
C 1.537 0.404 -0.655
H -2.057 1.163 1.846
H -1.119 1.113 0.350
H -0.037 1.041 3.136
H 0.920 0.917 1.662
H -0.513 -2.344 -0.650
H -1.529 -1.068 -2.543
H -0.569 1.102 -3.207
H 1.408 2.021 -2.038
H 2.411 0.771 -0.132

21
product, -21 kcal/mol relative to the reactant
C -0.440 0.599 1.721
N -0.645 -0.606 0.916
N -0.278 -1.708 1.682
N -0.235 -1.445 2.894
C -0.568 -0.014 3.107
O 2.081 -0.411 0.261
C 1.282 -0.292 -0.645
C -0.193 -0.666 -0.452
C -1.129 0.048 -1.377
C -0.692 0.622 -2.506
C 0.727 0.640 -2.834
C 1.666 0.190 -1.979
H -1.204 1.340 1.504
H 0.553 1.021 1.553
H -1.592 0.021 3.482
H 0.098 0.408 3.853
H -0.226 -1.731 -0.724
H -2.179 0.025 -1.118
H -1.388 1.087 -3.191
H 1.027 1.066 -3.783
H 2.723 0.270 -2.186

Changing bonds at start, saddle and product (Å; atoms numbered as listed): N4–O6 1.41, 2.16, 3.66; N2–C8 3.81, 2.66, 1.44